Easiest reactions found, calculated (electronic energies, gas phase; products apart, ions in contact; closed-shell steps only; machine-learned potential)

Reactant: O=COC/C=C(/[SiH3])Br
Product: C=CC([SiH3])(Br)OC=O
Barrier: 2.11 ± 0.02 eV
Reaction energy: 0.20 ± 0.02 eV

Reactant: O=COC/C=C(/[SiH3])Br
Product: C=CC([SiH3])Br.O=C=O
Barrier: 2.47 ± 0.02 eV
Reaction energy: -0.78 ± 0.02 eV

Reactant: CC1=NC(=O)C(C)CS1
Product: C=CC.CC(=S)N=C=O
Barrier: 2.26 ± 0.03 eV
Reaction energy: 1.35 ± 0.03 eV

Reactant: CC1=NC(=O)C(C)CS1
Product: C=C1NC(=O)C(C)CS1
Barrier: 2.83 ± 0.03 eV
Reaction energy: 0.02 ± 0.03 eV

Reactant: CC1=NC(=O)C(C)CS1
Product: CC1=NC(O)=C(C)CS1
Barrier: 3.10 ± 0.03 eV
Reaction energy: 0.43 ± 0.03 eV

Reactant: CC1=NC(=O)C(C)CS1
Product: C/C=N/C(=O)C(C)C=S
Barrier: 3.33 ± 0.03 eV
Reaction energy: 1.09 ± 0.03 eV

Reactant: CC1=NC(=O)C(C)CS1
Product: CC1=N[C@@]2(O)C[C@H]2CS1
Barrier: 3.45 ± 0.09 eV
Reaction energy: 1.10 ± 0.03 eV

Reactant: CC1=NC(=O)C(C)CS1
Product: CC1=[NH+]C([O-])=C(C)CS1
Barrier: 3.53 ± 0.03 eV
Reaction energy: 1.31 ± 0.03 eV

Reactant: C[SiH2]NC/C(=C\O)SC
Product: C=C(C=O)SC.C[SiH2]N
Barrier: 1.14 ± 0.03 eV
Reaction energy: 0.36 ± 0.03 eV

Reactant: C[SiH2]NC/C(=C\O)SC
Product: C[SiH2]NCC(C=O)SC
Barrier: 2.96 ± 0.03 eV
Reaction energy: -0.21 ± 0.03 eV

Reactant: NC1=C([SiH3])C=NC1
Product: NC1C=NC=C1[SiH3]
Barrier: 1.49 ± 0.02 eV
Reaction energy: 0.55 ± 0.02 eV

Reactant: NC1=C([SiH3])C=NC1
Product: Nc1c[nH]cc1[SiH3]
Barrier: 1.71 ± 0.02 eV
Reaction energy: -0.35 ± 0.02 eV

Reactant: NC1=C([SiH3])C=NC1
Product: N=C1CN=CC1[SiH3]
Barrier: 3.08 ± 0.02 eV
Reaction energy: 0.30 ± 0.02 eV

Reactant: NC1=C([SiH3])C=NC1
Product: NC12CNC=C1[SiH2]2
Barrier: 4.07 ± 0.02 eV
Reaction energy: 2.05 ± 0.02 eV

Reactant: NC1=C([SiH3])C=NC1
Product: N=C1CNC=C1[SiH3]
Barrier: 4.13 ± 0.02 eV
Reaction energy: 0.14 ± 0.02 eV

Reactant: CCO[C@@](O)(S)[C@@H](N)O
Product: CCOC(=S)C(N)O.O
Barrier: 1.48 ± 0.03 eV
Reaction energy: 0.14 ± 0.03 eV

Reactant: CCO[C@@](O)(S)[C@@H](N)O
Product: CCO.NC(O)C(O)=S
Barrier: 1.60 ± 0.03 eV
Reaction energy: 0.32 ± 0.03 eV

Reactant: CCO[C@@](O)(S)[C@@H](N)O
Product: CCO.NC(O)C(=O)S
Barrier: 1.75 ± 0.03 eV
Reaction energy: 0.23 ± 0.03 eV

Reactant: C/C=C(\Cl)OCP
Product: C=P.CCC(=O)Cl
Barrier: 1.35 ± 0.02 eV
Reaction energy: -0.27 ± 0.02 eV

Reactant: C/C=C(\Cl)OCP
Product: C/C=C(/O)Cl.C=P
Barrier: 2.44 ± 0.02 eV
Reaction energy: 0.59 ± 0.02 eV

Reactant: C/C=C(\Cl)OCP
Product: CC/C(Cl)=[O+]\[CH-]P
Barrier: 2.57 ± 0.02 eV
Reaction energy: 1.94 ± 0.02 eV

Reactant: C=CC(C#CC)SN
Product: C=CC=C=C(C)SN
Barrier: 1.57 ± 0.03 eV
Reaction energy: -0.16 ± 0.02 eV

Reactant: C=CC(C#CC)SN
Product: C=C=C1[C@@H](C)[C@@H]1SN
Barrier: 2.54 ± 0.02 eV
Reaction energy: 0.66 ± 0.02 eV

Reactant: C=CC(C#CC)SN
Product: CC#CC1(SN)CC1
Barrier: 2.67 ± 0.02 eV
Reaction energy: 0.14 ± 0.02 eV

Reactant: C=CC(C#CC)SN
Product: C#C.CC=C=CSN
Barrier: 3.20 ± 0.02 eV
Reaction energy: 1.76 ± 0.02 eV

Reactant: C=CO/C(=C/CC)OC
Product: C#C.CCCC(=O)OC
Barrier: 2.15 ± 0.02 eV
Reaction energy: 0.07 ± 0.02 eV

Reactant: C=CO/C(=C/CC)OC
Product: C=COC(=O)C(C)CC
Barrier: 2.21 ± 0.09 eV
Reaction energy: -1.68 ± 0.02 eV

Reactant: C=CO/C(=C/CC)OC
Product: CC=O.CCC#COC
Barrier: 2.86 ± 0.02 eV
Reaction energy: 1.30 ± 0.02 eV

Reactant: CCNC(OC)C(C)=O
Product: C/C=N/[C@@H](OC)[C@H](C)O
Barrier: 2.56 ± 0.03 eV
Reaction energy: 0.14 ± 0.03 eV

Reactant: CCNC(OC)C(C)=O
Product: CC=N.CO/C=C(/C)O
Barrier: 2.98 ± 0.03 eV
Reaction energy: 1.02 ± 0.03 eV

Reactant: CCNC(OC)C(C)=O
Product: C=C(O)C(NCC)OC
Barrier: 3.06 ± 0.03 eV
Reaction energy: 0.45 ± 0.03 eV

Reactant: CCNC(OC)C(C)=O
Product: C=C.COC(N)C(C)=O
Barrier: 3.17 ± 0.03 eV
Reaction energy: 0.85 ± 0.03 eV

Reactant: C=C=C=C(CC)CSC
Product: C=C=CC(=C)CC.C=S
Barrier: 1.85 ± 0.03 eV
Reaction energy: 0.78 ± 0.03 eV

Reactant: C=C=C=C(CC)CSC
Product: CC#C/C(=C/C)CSC
Barrier: 2.73 ± 0.03 eV
Reaction energy: -0.46 ± 0.03 eV

Reactant: C=C=C=C(CC)CSC
Product: CC#CC1(CSC)CC1
Barrier: 3.40 ± 0.03 eV
Reaction energy: -0.03 ± 0.03 eV

Reactant: C[SiH2]C#CC1SC1=O
Product: C[SiH2]C#CC=S.[C-]#[O+]
Barrier: 1.41 ± 0.02 eV
Reaction energy: 0.01 ± 0.02 eV

Reactant: C[SiH2]C#CC1SC1=O
Product: C[SiH]=C=C=CC(=O)S
Barrier: 1.91 ± 0.09 eV
Reaction energy: 0.37 ± 0.02 eV

Reactant: C[SiH2]C#CC1SC1=O
Product: C[SiH2]C#CC(S)=C=O
Barrier: 2.03 ± 0.02 eV
Reaction energy: -0.02 ± 0.02 eV

Reactant: C[SiH2]C#CC1SC1=O
Product: C[SiH2]C#CC(=S)C=O
Barrier: 2.44 ± 0.02 eV
Reaction energy: -0.03 ± 0.02 eV

Reactant: CC(N)([SiH3])/C(N)=C\N(O)SN
Product: C/C(N)=C(N)\C=N\SN.O[SiH3]
Barrier: 0.56 ± 0.04 eV
Reaction energy: -2.64 ± 0.03 eV

Reactant: CC(N)([SiH3])/C(N)=C\N(O)SN
Product: C/C(N)=C(N)/C=N/SN.O[SiH3]
Barrier: 0.88 ± 0.04 eV
Reaction energy: -2.47 ± 0.03 eV

Reactant: CC(N)([SiH3])/C(N)=C\N(O)SN
Product: CC(N)([SiH3])C(=[NH2+])/C=N/O.N[S-]
Barrier: 1.03 ± 0.09 eV
Reaction energy: 0.86 ± 0.09 eV

Reactant: CC(N)([SiH3])/C(N)=C\N(O)SN
Product: C[C@@](N)([SiH3])[C@@](N)(O)/C=N/SN
Barrier: 1.18 ± 0.03 eV
Reaction energy: -1.81 ± 0.03 eV

Reactant: CC(N)([SiH3])/C(N)=C\N(O)SN
Product: CC(N)([SiH3])C(=N)CN(O)SN
Barrier: 2.86 ± 0.03 eV
Reaction energy: -0.10 ± 0.03 eV